[R]C=CC(C)=O ([1,3] hydrogen shift): computed barriers against R (gas phase, no zero-point energy; closed-shell steps only; lowest routes found)

R = bromo: CC(=O)/C=C/Br → CC(O)=C=CBr

R,barrier / kJ/mol,reaction energy / kJ/mol
dimethylamino,269 ± 2,129 ± 2
methoxy,270 ± 1,117 ± 1
acetamido,272 ± 3,119 ± 3
fluoro,278 ± 2,111 ± 2
4-fluorophenyl,283 ± 4,107 ± 4
bromo,284 ± 2,102 ± 2
cyclopropyl,285 ± 1,108 ± 1
dimethylphosphino,289 ± 2,103 ± 2
oxiranyl,290 ± 1,109 ± 1
trifluoromethyl,292 ± 3,102 ± 3
aminomethyl,294 ± 2,110 ± 2
propynyl,294 ± 1,115 ± 1
2-hydroxyethyl,296 ± 1,114 ± 1
H,298 ± 1,107 ± 1
cyclobutyl,298 ± 2,111 ± 2
dihydroxyboryl,306 ± 2,85 ± 2